Lowest calculated barriers found (electronic energies, gas phase; reactants and products apart; closed-shell steps only; machine-learned potential)

CC/C=C\Cl.O/C=C/P

| product | barrier (kcal/mol) | reaction energy (kcal/mol) | kind |
|---|---|---|---|
| CCC[C@@H](Cl)[C@@H](O)C=P | 28.6 ± 0.6 | -22.1 ± 0.6 | addition |
| CC[C@@H](CCl)[C@@H](P)C=O | 31.2 ± 0.6 | -29.5 ± 0.6 | addition |
| CCC[C@@H](Cl)[C@@H](P)C=O | 32.0 ± 0.6 | -31.0 ± 0.6 | addition |
| CCC[C@@H](Cl)[C@H](P)C=O | 32.8 ± 0.6 | -30.3 ± 0.6 | addition |
| C/C=C/[C@@H](Cl)[C@@H](O)CP | 39.3 ± 0.6 | -22.4 ± 0.6 | addition |
| CCC(CCl)O/C=C/P | 53.9 ± 0.6 | -15.8 ± 0.6 | addition |
| CCCC(Cl)O/C=C/P | 56.5 ± 0.6 | -16.6 ± 0.6 | addition |


CC1=CON=C(O)C1

| product | barrier (kcal/mol) | reaction energy (kcal/mol) | kind |
|---|---|---|---|
| CC1=CONC(=O)C1 | 39.3 ± 0.6 | -1.0 ± 0.6 | [1,3] hydrogen shift |
| CC1=[C-][OH+]N=C(O)C1 | 83.2 ± 0.6 | 71.7 ± 0.6 | [1,2] hydrogen shift |


C[C@H]1C[C@@H](N=N)C1

| product | barrier (kcal/mol) | reaction energy (kcal/mol) | kind |
|---|---|---|---|
| CC1CCC1.N#N | 60.7 ± 2.1 | -50.5 ± 0.5 | loss of nitrogen |
| CC(C)CC=[N+]=[N-] | 61.0 ± 0.5 | -8.4 ± 0.5 |  |


C=CCCNN.CN1CSP1S

| product | barrier (kcal/mol) | reaction energy (kcal/mol) | kind |
|---|---|---|---|
| CN1CSP1SCCCCNN | 56.4 ± 0.8 | -23.1 ± 0.8 | addition |